Calculated reactions (electronic energies, gas phase; closed-shell steps only; ±0.7 kcal/mol)

product, barrier (kcal/mol)

C[C@@H]1C[C@H]2CC[Si@]1(N)C2
C[C@@H]1CC[Si](=N)[C@H](C)C1	74.0
C=CC[C@H]1CC[Si@H](N)C1	74.0
CCCC1CC[Si](=N)C1	75.1
CC[C@@H]1C[C@@H](C)[Si](=N)C1	75.2
C[C@@H](O)[C@]1(C)CC=N[C@@H]1O
C[C@@H](O)[C@@](C)(C=O)CC=N	51.2
C[C@H](C/C=N\C=O)[C@@H](C)O	86.2